Computed reactions and their energies (electronic energies, gas phase; products apart; ±0.6 kcal/mol)

product, reaction energy (kcal/mol)

**C[BH2-]/[O+]=C/[Si](C)(C)C**
CBOC[Si](C)(C)C	-46.3  ([1,3] hydrogen shift)
BOC(C)[Si](C)(C)C	-36.6  ([1,3] shift of a group)
C[BH-]1[OH+]C1[Si](C)(C)C	-10.4

---

**CCC(CCl)(OC)OC#CBr**
CC/C(=C/Cl)OC.O=C=CBr	-9.3
CC/C(=C/Cl)OC.OC#CBr	23.6
C/C=C(/CCl)OC#CBr.CO	23.9  (loss of methanol)

---

**C=C(C)/C(Cl)=C(\F)S**
CC1=C(Cl)C(F)(S)C1	-2.2  (ring closure (ring of 4))
C=C(C)[C@@]1(Cl)S[C@H]1F	-1.3
C=C(C)C(Cl)=C=S.F	9.7  (loss of hydrogen fluoride)
CC(C)=C(Cl)C(F)=S	-10.2  ([1,5] hydrogen shift)
C=C(C)C(Cl)C(F)=S	-7.3  ([1,3] hydrogen shift)
C=C(C)C1=C(F)S1.Cl	44.9  (loss of hydrogen chloride)
CC(=C=C(F)S)CCl	12.9  ([1,3] shift of a group)